Easiest reactions found, calculated (electronic energies, gas phase; products apart; from a machine-learned potential)

# CN(C)C1=C=CC=C1F

| product | barrier (kcal/mol) | reaction energy (kcal/mol) | kind |
|---|---|---|---|
| C[N+]1(C)C2=C1[C-](F)C=C2 | 30.6 ± 2.1 | +22.2 ± 2.1 | ring closure (ring of 3) |
| CN(C)C1(F)C#CC=C1 | 51.8 ± 2.1 | +24.2 ± 2.1 | [1,5] shift of a group |
| CN(C)C1=C(F)C=C=C1 | 53.2 ± 2.1 | -0.8 ± 2.1 | [1,5] hydrogen shift |

# C/C(=N\C#N)C1=CNO1

| product | barrier (kcal/mol) | reaction energy (kcal/mol) | kind |
|---|---|---|---|
| C/C(=N\C#N)C(=O)C=N | 19.7 ± 0.6 | -52.2 ± 0.6 | ring opening |
| C=C(N=C=N)C1=CNO1 | 59.7 ± 0.7 | +12.0 ± 0.7 | [1,5] hydrogen shift |

# CSCC(O)([SiH3])C1=CP1

| product | barrier (kcal/mol) | reaction energy (kcal/mol) | kind |
|---|---|---|---|
| CSC/C(O)=C1C=P\1.[SiH4] | 43.8 ± 0.7 | +21.7 ± 0.6 |  |
| CSC[C@](O)([SiH3])[C@H]1C=P1 | 50.8 ± 0.6 | -3.9 ± 0.6 | [1,3] hydrogen shift |
| CSCC(O)([SiH3])C1=PC1 | 51.0 ± 0.6 | -7.9 ± 0.6 | [1,3] hydrogen shift |
| C=C1PC1(CSC)O[SiH3] | 55.3 ± 0.7 | -28.9 ± 0.6 |  |
| CSC/C([SiH3])=C1C=P/1.O | 71.0 ± 0.7 | +4.1 ± 0.6 | loss of water |
| CSC[C@]1([SiH3])O[C@@]12CP2 | 75.7 ± 0.6 | +1.0 ± 0.6 |  |
| CSC.O=C([SiH3])C1=[PH]=C1 | 96.2 ± 0.6 | +17.8 ± 0.6 |  |